Calculated reaction energies (gas phase, no zero-point energy; products apart; closed-shell steps only; machine-learned potential, ±0.6 kcal/mol)

{
 "reactant": "C=C1OC/C1=N/O",
 "reactions_kcal_mol": [
  {
   "product": "CC1=C(N=O)CO1",
   "reaction_energy": 12.1,
   "type": "[1,5] hydrogen shift"
  }
 ]
}
{
 "reactant": "C=C[C@@H](C(=O)OC)[C@H](C)O",
 "reactions_kcal_mol": [
  {
   "product": "C=C/C=C(\\O)OC.CC=O",
   "reaction_energy": 36.4,
   "type": "loss of acetaldehyde"
  }
 ]
}
{
 "reactant": "C[C@@]1(F)CS[C@@H]1/N=C\\Cl",
 "reactions_kcal_mol": [
  {
   "product": "Cl.[C-]#[N+][C@H]1SC[C@@]1(C)F",
   "reaction_energy": 20.1,
   "type": "loss of hydrogen chloride"
  },
  {
   "product": "C/C(F)=C/N=C\\Cl.C=S",
   "reaction_energy": 29.6,
   "type": "retro-[2+2] cycloaddition"
  },
  {
   "product": "CC(F)(C=S)/C=N\\CCl",
   "reaction_energy": 14.7
  },
  {
   "product": "C=C(C)F.S=C/N=C\\Cl",
   "reaction_energy": 24.1,
   "type": "retro-[2+2] cycloaddition"
  },
  {
   "product": "C=C1CSC1/N=C\\Cl.F",
   "reaction_energy": 18.1,
   "type": "loss of hydrogen fluoride"
  },
  {
   "product": "C=C(F)CS/C=N/CCl",
   "reaction_energy": 5.5
  },
  {
   "product": "CC1=CSC1/N=C\\Cl.F",
   "reaction_energy": 16.9,
   "type": "loss of hydrogen fluoride"
  }
 ]
}
{
 "reactant": "CCOCN(C)CN",
 "reactions_kcal_mol": [
  {
   "product": "C=N.CCOCNC",
   "reaction_energy": 20.3
  },
  {
   "product": "CC.CN(C=O)CN",
   "reaction_energy": -13.8,
   "type": "loss of ethane"
  }
 ]
}